Isomers, calculated energies in kJ/mol (gas phase, no zero-point energy; best shapes found; ±3 kJ/mol)

isomer,energy
CCC1=C[C@H](C)NO[Si@H]1C,0
CCC1=C[C@H](C)N(O)[Si@H]1C,61
CCC1=CC(C)[NH+]([O-])[SiH]1C,146
CC/C(=C/C(C)=[NH+]\[O-])[SiH2]C,172
CC/C(=C/C(C)N=O)[SiH2]C,216
C/C=C(/[SiH2]C)[C@H]1[C@H](C)N1O,235